Loss of methylamine: 6 computed examples (gas phase, electronic energies; closed-shell steps only; ±0.6 kcal/mol)

barrier in kcal/mol
- CN[C@@]1(O)CNO[C@@H]1C → CC1ONCC1=O.CN: 40.3
- CN[C@@H]1[C@@H](CN)C[C@H]1C → CC1C=C(CN)C1.CN: 71.2
- C=C[C@@H]1C[C@@]1(C)NC → C=CC1CC1=C.CN: 74.7
- CNC1(O)CN1C → CN.CN1CC1=O: 37.4
- CNOCC(O)=S → CN.O=CC(O)=S: 56.6
- C=C(Cl)CC(O)CN → C=C(Cl)CC=O.CN: 83.7